Retro-[4+2] cycloaddition, calculated barrier and reaction energy (gas phase, electronic energies; products apart; closed-shell steps only; from a machine-learned potential, ±3 kJ/mol)

(barrier, reaction energy; kJ/mol)
C1=NCC2C=C1OCC2 | C=C.O=C1C=CCN=C1 | 75 | -162
C[C@@]1(O)C=CS[C@@H](O)O1 | C/C(O)=C/C=S.O=CO | 94 | -6
COC1=NCOCO1 | C=NC(=O)OC.C=O | 133 | 73
C=NC1=C=CSC=N1 | C#N.C=NC#CC=S | 134 | 68
O=C1[C@@H](Br)[C@@H]2N=C[C@H]1O2 | O=C=CBr.c1cocn1 | 193 | 72
C[C@@H]1C=CSC[C@@]1(C)P | C/C=C/C=S.C=C(C)P | 220 | 154
CC1=C2C(NCC1)OCP2C | C=C(C)C1=COCP1C.C=N | 225 | 138
CC1=C[C@@H](C)N[C@@H](C#N)C1 | C=C(C)/C=C/C.N#CC=N | 237 | 154
C[C@@H]1C=CSC[C@@]1(C)P | C/C=C\C=S.C=C(C)P | 244 | 162
C[C@@H]1N=N/C(=N\F)O[C@H]1C | C/C=N/N=C=NF.CC=O | 246 | 126
C=NC1=COC=CO1 | C#C.C=NC(=O)C=O | 284 | 107
C=NC1=COC=CO1 | C#CN=C.O=CC=O | 314 | 152